[1,3] hydrogen shift, calculated (gas phase, no zero-point energy; closed-shell steps only; machine-learned potential, ±0.6 kcal/mol)

barrier in kcal/mol
C=C=CNSC(C)=O | C=C/C=N/SC(C)=O | 52.2
NC(=O)COC=O | N/C(O)=C\OC=O | 64.9
CC#CC[O+](C)C(C)=O | C=C(O)[O+](C)CC#CC | 82.7
CC/C(CO)=N\C(N)OC | CC/C(=C\O)NC(N)OC | 69.9
C=C1NCC(C)C1=O | CC1=NCC(C)C1=O | 67.4
C[C@@H]1SCN[C@@]1(O)Br | C[C@@H]1SC[NH2+][C@@]1([O-])Br | 38.5